Loss of methanol: 12 computed examples (gas phase, no zero-point energy; products apart; closed-shell steps only)

(reaction energy; kJ/mol)
CCC(F)(CCO)CNOC → CCC(F)(C=N)CCO.CO: -81 ± 3
CO[C@@]1(F)CC[C@@H]1O → CO.OC1CC=C1F: 139 ± 2
COC(Cl)COC(N)=O → CO.NC(=O)O/C=C/Cl: 101 ± 3
COC1(C=O)ONB(C)P1 → CB1NOC(C=O)=P1.CO: 2 ± 3
COC1(C)CN=C1O → C=C1CN=C1O.CO: 85 ± 2
C=CC/C(=C/C)SCO → C=CCC(=S)C=C.CO: 94 ± 3
O=CO/C(=C/O)OCO → CO.O=COC(=O)C=O: 28 ± 2
CO[C@@H]1N[C@](F)(CN)S1 → CO.NCC1(F)N=CS1: 82 ± 3
CC/C(COC)=C(/CC)NN → C=C(CC)/C(=C/C)NN.CO: 52 ± 3
COCC(Cl)SCF → C=C(Cl)SCF.CO: 68 ± 2
C=C(C)C(CC)(OC)PCl → C=C(C)/C(CC)=P\Cl.CO: 36 ± 3
COC(NN)(OC)N(C)O → CO.CO/C(=N\N)N(C)O: 43 ± 3